[1,5] shift of a group, calculated (gas phase, no zero-point energy; closed-shell steps only)

reaction energy, barrier in kcal/mol
COCC1C=C[NH+]=C1C1CC1 | COCC1(C2CC2)C=CC=[NH+]1 | 5 ± 1 | 25 ± 1
CC1=CN=C(C)C1F | CC1=CC(C)(F)N=C1 | -5 ± 1 | 43 ± 1
C=C/C=C\Oc1ccccc1 | O=C/C=C\Cc1ccccc1 | -14 ± 1 | 48 ± 2
CCC1C=C1C=C=NC | CC[C@H]1/C(=C/C#N)[C@@H]1C | -44 ± 1 | 50 ± 2
CO/C(C)=C\C(C)=N | CN/C(C)=C\C(C)=O | -24 ± 1 | 56 ± 1
C=C(C)/C(C)=C\C(F)F | CC(/C=C/F)=C(\C)CF | 9 ± 1 | 59 ± 1
CN(C)/C=C\C=C\[N+](=O)[O-] | C/N=C/C=C\C(C)[N+](=O)[O-] | -8 ± 1 | 62 ± 1
CC(=O)C/C=C/C=C\C1CCC1 | CC(=O)CC1/C=C/C=C/CCC1 | 50 ± 1 | 77 ± 2
N#CC/C=C/C=C/Cl | C=C/C=C\C(Cl)C#N | 8 ± 1 | 80 ± 2
FC(F)/C=C/C=C\Br | F/C=C\C=C/C(F)Br | 7 ± 1 | 91 ± 1